Lowest calculated barriers found (gas phase, no zero-point energy; products apart; from a machine-learned potential, ±0.02 eV)

reactant: CN(CN)C(C)(C)O
product: CC(C)=O.CNCN
barrier: 1.78 eV
reaction energy: +0.48 eV

reactant: CN(CN)C(C)(C)O
product: C=C(C)N(C)CN.O
barrier: 2.34 eV
reaction energy: +0.63 eV

reactant: CN(CN)C(C)(C)O
product: C=N.CNC(C)(C)O
barrier: 2.45 eV
reaction energy: +0.89 eV

reactant: CN(CN)C(C)(C)O
product: C.CC(=O)N(C)CN
barrier: 3.13 eV
reaction energy: -0.25 eV